Calculated reactions, lowest barriers found (gas phase, electronic energies; products apart; machine-learned potential)

From C/N=C\N(C)O

| product | barrier (kcal/mol) | reaction energy (kcal/mol) |
|---|---|---|
| C=N/C=N/C.O | 54.3 ± 2.0 | -23.4 ± 0.4 |